Computed reactions and their energies (gas phase, electronic energies; relative to separate molecules; ±3 kJ/mol)

reactant: F[C:3]1=[C:4](Br)CC1.N[c:1]1[nH]ncc1[OH:2]
product: N[C@:1]1([C@@:3]2(F)CC[C@@H:4]2Br)NN=CC1=[O:2]
bonds: broken O2-H5; formed C1-C3, H5-C4
reaction energy: -90 kJ/mol

reactant: F[C:3]1=[C:4](Br)CC1.N[c:1]1[nH]ncc1[OH:2]
product: N[C@@:1]1([C@:4]2(Br)CC[C@H:3]2F)NN=CC1=[O:2]
bonds: broken O2-H5; formed C1-C4, H5-C3
reaction energy: -85 kJ/mol

reactant: FC1=[C:3](Br)C[CH2:4]1.N[c:1]1[nH]nc[c:2]1O
product: N[C@H:1]1NN=C[C@:2]1(O)[C@@:3]1(Br)C[CH:4]=C1F
bonds: broken C4-H5; formed C1-H5, C2-C3
reaction energy: -20 kJ/mol

reactant: C[CH:1]1OC=C[N:2]1CF
product: C/[CH:1]=[O+]\[CH-]/C=[N:2]/CF
bonds: broken C1-N2
reaction energy: +196 kJ/mol

reactant: C[CH:1]1O[CH:2]=CN1CF
product: C[C:1]1=[N+](CF)[CH-][CH2:2]O1
bonds: broken C1-H3; formed C2-H3
reaction energy: +156 kJ/mol

reactant: FCN1[CH:2]([CH3:1])[O:3]C=[CH:4]1
product: FCN([CH:2]=[CH2:1])[CH2:4]C=[O:3]
bonds: broken C1-H5, C2-O3; formed C4-H5
reaction energy: +7 kJ/mol